Partners for CC(C)CS: lowest computed barriers found (gas phase, no zero-point energy; reactants and products apart; closed-shell steps only; ±0.7 kcal/mol)

| partner | products | barrier (kcal/mol) | reaction energy (kcal/mol) |
|---|---|---|---|
| hydroxyborane | CC(C)CS[BH2-][OH2+] | 19.6 | 4.8 |
| furan | CC(C)CSC1C=CCO1 | 39.1 | -3.0 |
| pyrrole | CC(C)CSC1C=CCN1 | 40.2 | 3.9 |
| phosphine | CC(C)CSP.[H][H] | 69.1 | 1.5 |
| methylenetrimethylphosphorane | CC(CS)CC[PH](C)(C)C | 94.7 | 7.3 |